Computed activation energies (gas phase, electronic energies; relative to separate molecules; closed-shell steps only; machine-learned potential)

**C=C(CC)C(C)(N)C1CC1**
→ C=CCC/C(CC)=C(/C)N: Ea = 60.6 ± 0.8 kcal/mol
→ C=CCC.CC(=N)C1CC1: Ea = 100.3 ± 0.7 kcal/mol
→ C.C=C(CC)C(=N)C1CC1: Ea = 102.3 ± 0.7 kcal/mol

---

**C/C(=N\C#N)C(=O)Cl**
→ C=C(N=C=N)C(=O)Cl: Ea = 57.9 ± 0.6 kcal/mol

---

**CC(C)OC(C)(Br)NS**
→ Br.C=C(NS)OC(C)C: Ea = 20.9 ± 0.6 kcal/mol
→ C/C(O)=[NH+]\S.C=CC.[Br-]: Ea = 40.0 ± 0.7 kcal/mol
→ C/C(=N\S)[OH+]C(C)C.[Br-]: Ea = 56.6 ± 0.6 kcal/mol
→ C=CC.CC(O)(Br)NS: Ea = 67.3 ± 0.6 kcal/mol

---

**CSC(C)/C=C(\C)N**
→ C=C(N)/C=C/C.CS: Ea = 42.9 ± 0.6 kcal/mol
→ C/C=C/C(C)N.C=S: Ea = 46.1 ± 0.6 kcal/mol
→ C/C=C\C(C)N.C=S: Ea = 50.4 ± 0.6 kcal/mol
→ C/C=C/C(C)=N.CS: Ea = 51.4 ± 0.6 kcal/mol
→ C=C(N)/C=C\C.CS: Ea = 55.6 ± 0.6 kcal/mol
→ CSC(C)CC(C)=N: Ea = 63.6 ± 0.6 kcal/mol
→ CSC(C)/[C-]=C(\C)[NH3+]: Ea = 73.8 ± 0.6 kcal/mol
→ [CH2-]/C([NH3+])=C\C(C)SC: Ea = 78.6 ± 0.6 kcal/mol
→ C[C@@H]1C[C@@](C)(N)CS1: Ea = 78.8 ± 2.1 kcal/mol

---

**C/N=C/OC(=O)NSC**
→ CNC=O.CSN=C=O: Ea = 17.1 ± 0.6 kcal/mol
→ C/N=C/OC(=N)O.C=S: Ea = 51.0 ± 0.6 kcal/mol
→ C/N=C/O.CSN=C=O: Ea = 51.7 ± 0.6 kcal/mol
→ C/N=C/O/C(O)=N\SC: Ea = 54.2 ± 0.6 kcal/mol

---

**CC1=C[C@@H]([SiH3])CC[C@@H]1C**
→ C[C@@H]1[C@H]2[SiH2][C@H]2CC[C@@H]1C: Ea = 56.3 ± 0.6 kcal/mol
→ C/C=C(C)\C=C\[SiH3].C=C: Ea = 71.3 ± 0.7 kcal/mol
→ C=C[C@H](C)[C@H](C)/C=C/[SiH3]: Ea = 90.6 ± 0.6 kcal/mol
→ CC1=C[SiH2]CCCC1C: Ea = 104.4 ± 0.7 kcal/mol

---

**CCC1C/C(=C/O)OCN1**
→ C=NC(CC)C/C(O)=C/O: Ea = 48.5 ± 0.8 kcal/mol
→ CC[C@@H]1CC(=O)[C@@H](O)CN1: Ea = 49.7 ± 0.7 kcal/mol
→ CC[C@@H]1C[C@H]([C]O)OCN1: Ea = 71.2 ± 0.7 kcal/mol
→ CC/C=N\CO/C(C)=C\O: Ea = 111.0 ± 0.7 kcal/mol

---

**N=C1C=N/C(=C(\O)F)SC1Cl**
→ F.N=C1C=NC(=C=O)SC1Cl: Ea = 58.1 ± 0.8 kcal/mol

---

**CCC(=C=N)C1=C(C)ON1**
→ CCC(=C=N)C(=N)C(C)=O: Ea = 17.9 ± 0.7 kcal/mol

---

**C=CCC#CS.CC(Br)C1=CS1**
→ C=CCC(=C=S)[C@@H]1S[C@H]1[C@H](C)Br: Ea = 8.4 ± 0.8 kcal/mol
→ C=CCC1=C(S)[C@@H]1C(=S)[C@H](C)Br: Ea = 11.4 ± 0.9 kcal/mol
→ C=CCC#CS[C@@]1([C@H](C)Br)CS1: Ea = 15.0 ± 0.9 kcal/mol

---

**CC(=N)C1OC1(C)C**
→ CC(=N)C(C)(C)C=O: Ea = 58.6 ± 2.1 kcal/mol
→ CC(=N)C(=O)C(C)C: Ea = 60.9 ± 2.1 kcal/mol
→ C=C(C)C(O)C(C)=N: Ea = 65.4 ± 0.6 kcal/mol
→ C/C(N)=C1\OC1(C)C: Ea = 69.9 ± 0.6 kcal/mol
→ CC#N.CC1(C)CO1: Ea = 103.4 ± 0.7 kcal/mol
→ C.CC1(C)OC1C#N: Ea = 104.2 ± 0.6 kcal/mol

---

**CC=C=C=CCl.COc1coc(=O)s1**
→ C=CC(=C=CCl)C1(O)OC=C(OC)S1: Ea = 43.9 ± 1.0 kcal/mol
→ COC1=CO[C@@]2(O[C@H](C)C#C[C@@H]2Cl)S1: Ea = 47.0 ± 1.0 kcal/mol
→ COC1=CO[C@@]2(O[C@@H](Cl)C#C[C@@H]2C)S1: Ea = 50.5 ± 1.0 kcal/mol